Calculated reactions, lowest barriers found (gas phase, electronic energies; relative to separate molecules; ±0.3 kcal/mol)

From C=CO.COC=C=O

| product | barrier (kcal/mol) | reaction energy (kcal/mol) |
|---|---|---|
| CO/C=C(\O)CC=O | 3.6 | -39.2 |
| C=CO/C([O-])=C\[OH+]C | 19.6 | +14.9 |
| C=CO/C(O)=C/OC | 30.7 | -20.9 |
| COC(C=O)CC=O | 37.7 | -41.8 |